Calculated barriers (electronic energies, gas phase; relative to separate molecules; closed-shell steps only; from a machine-learned potential)

Reactions of O=C(O)C1CC1=O

| product | barrier (kJ/mol) | kind |
|---|---|---|
| O=C=CC=C(O)O | 131 ± 1 |  |
| CC=C=O.O=C=O | 220 ± 1 | loss of carbon dioxide |
| O=C=CCC(=O)O | 285 ± 1 |  |
| O=C1CC1=C(O)O | 285 ± 1 | [1,3] hydrogen shift |

Reactions of N=C=C(N)O.N[C@@H]1CN[C@H]1O

| product | barrier (kJ/mol) | kind |
|---|---|---|
| N=CC(=N)O.N[C@@H]1CN[C@H]1O | 74 ± 3 |  |

Reactions of CCO[C@@](C)(CN)[C@H](C)F

| product | barrier (kJ/mol) | kind |
|---|---|---|
| C=CC(C)(CN)OCC.F | 255 ± 3 | loss of hydrogen fluoride |
| C=C(CN)C(C)F.CCO | 287 ± 3 | loss of ethanol |
| CC=O.C[C@H](F)[C@H](C)CN | 363 ± 9 | loss of acetaldehyde |
| CCO[C@](N)(CC)[C@H](C)F | 469 ± 3 |  |

Reactions of C=C(C)C1CC1=O

| product | barrier (kJ/mol) | kind |
|---|---|---|
| CC1=CCC(=O)C1 | 119 ± 1 | [1,3] shift of a group |
| C=CC(=C)C.[C-]#[O+] | 139 ± 8 | retro-[2+1] cycloaddition |
| C=C(C)C(=C)C=O | 294 ± 1 |  |

Reactions of CCC1(SC)CC=C1C

| product | barrier (kJ/mol) | kind |
|---|---|---|
| C=C/C(C)=C(\CC)SC | 150 ± 3 | ring opening |
| C=C/C(C)=C(/CC)SC | 169 ± 3 | ring opening |
| C=S.CCC1=C(C)CC1 | 176 ± 3 |  |
| C=C.CSC1=C(C)CC1 | 253 ± 3 | loss of ethylene |
| C#CC.C=C(CC)SC | 357 ± 9 | retro-[2+2] cycloaddition |

Reactions of CC1(C)C=CCC(=O)C1

| product | barrier (kJ/mol) | kind |
|---|---|---|
| CC1(C)C=CC=C(O)C1 | 275 ± 2 | [1,3] hydrogen shift |
| CC1(C)C=CCC(O)=C1 | 289 ± 2 | [1,3] hydrogen shift |
| C.CC1=CC=CC(=O)C1 | 312 ± 2 | loss of methane |
| CC1(C)C=C[C@@H]2O[C@@H]2C1 | 318 ± 9 |  |
| C=C1CC(C=C(C)C)O1 | 344 ± 2 | [3,3] sigmatropic shift |
| CC(C)(C)/C=C\C=C=O | 359 ± 2 |  |
| C[C@@]12CC(=O)CC[C@@H]1C2 | 360 ± 9 |  |